Isomers, calculated energies in kJ/mol (gas phase, electronic energies; best shapes found; ±2 kJ/mol)

CC1=CC(C)C(=O)N1  0
CC1=CC(C)=NC1O  82
C=C1C=C(C)C(O)N1  93
CC(=N)/C=C(/C)C=O  124
CC(=C=O)/C=C(/C)N  134